Calculated reactions (gas phase, no zero-point energy; relative to separate molecules; closed-shell steps only)

reaction, barrier (kcal/mol)
C=C(C)C(S)OCC -> C=C(C)C=S.CCO | 38 ± 1
C=C(C)C(S)OCC -> CC(C)=CS.CC=O | 49 ± 1
C=C(C)C(S)OCC -> CCOC1SC1(C)C | 49 ± 1
C=C(C)C(S)OCC -> CCOC/C(C)=C\S | 70 ± 1
C=C(C)C(S)OCC -> C=C(C)C=O.CCS | 78 ± 1
CC1=C(Br)C(F)O1 -> CC(=O)/C(Br)=C/F | 23 ± 1
CC1=C(Br)C(F)O1 -> CC#CBr.O=CF | 65 ± 1
CC1=C(Br)C(F)O1 -> C/C(Br)=C1\OC1F | 71 ± 1
CC1=C(Br)C(F)O1 -> C=C1OC=C1Br.F | 77 ± 1
NC1OC(=O)N=C1CBr -> N=C/C(CBr)=N\C(=O)O | 43 ± 1
NC1OC(=O)N=C1CBr -> NC(=O)C(CBr)N=C=O | 45 ± 1
NC1OC(=O)N=C1CBr -> NC1OC(=O)N/C1=C/Br | 76 ± 1
C=C(C)CC/C(CC)=N\C -> C/C=C1/CCC(C)(C)N1C | 55 ± 1
C=C(C)CC/C(CC)=N\C -> C=C(C)CC/C(=C\C)NC | 65 ± 1
C=C(C)CC/C(CC)=N\C -> C/N=C1/CCCC(C)CC1 | 105 ± 1
CCC(=N)/C(=C/O[SiH3])CC -> CCC(=N)C([SiH3])(C=O)CC | 50 ± 1
CCC(=N)/C(=C/O[SiH3])CC -> C/C=C1/[C@@H](O[SiH3])[C@]1(N)CC | 59 ± 2
CCC(=N)/C(=C/O[SiH3])CC -> CCC1(CO[SiH3])CCC1=N | 71 ± 2
CCC(=N)/C(=C/O[SiH3])CC -> CC/C(=C\O[SiH3])C1(N)CC1 | 85 ± 2
CCC(=N)/C(=C/O[SiH3])CC -> CC/C=C\O[SiH3].CCC#N | 96 ± 1
CCC(=N)/C(=C/O[SiH3])CC -> CC.CC/C(C#N)=C\O[SiH3] | 102 ± 1
C/C(O)=N\C(C)C=N -> CC(=O)NC(C)C=N | 34 ± 1
C/C(O)=N\C(C)C=N -> C#N.C/C=N/C(C)O | 55 ± 1
C/C(O)=N\C(C)C=N -> CC(=O)N1[C@H](C)[C@@H]1N | 61 ± 1
C/C(O)=N\C(C)C=N -> CC1=NC(C)(O)NC1 | 67 ± 1
C/C(O)=N\C(C)C=N -> C=C(O)/N=C\C.C=N | 78 ± 1
C/C(O)=N\C(C)C=N -> C.CC(C=N)N=C=O | 85 ± 1
CCN(C#N)CBr -> C=C.N=C=NCBr | 55 ± 1
CCN(C#N)CBr -> C=NC#N.CCBr | 75 ± 1
CCN(C#N)CBr -> C=C.N#CNCBr | 78 ± 1
CCN(C#N)CBr -> CCN=C=NCBr | 82 ± 1
CCN(C#N)CBr -> C#N.C/C=N\CBr | 84 ± 2
CCN(C#N)CBr -> N=C1CCN1CBr | 92 ± 1
CCN(C)[SiH2]O -> CC[NH+](C)[SiH2][O-] | 38 ± 1
CCN(C)[SiH2]O -> CN1CC[SiH]1O.[H][H] | 77 ± 1
CCN(C)[SiH2]O -> C=C.CN[SiH2]O | 77 ± 1
CCN(C)[SiH2]O -> C=NCC.O[SiH3] | 84 ± 1
CCN(C)[SiH2]O -> CCN1C[SiH]1O.[H][H] | 88 ± 1
CCN(C)[SiH2]O -> C[C@@H]1N(C)[Si@@H]1O.[H][H] | 89 ± 1
CCN(C)[SiH2]O -> CCN[SiH](C)O | 110 ± 2
C=NC(=C=S)OCC -> CCOC1=NCC1=S | 22 ± 1
C=NC(=C=S)OCC -> C=NC(=C\[S-])/[O+]=C/C | 35 ± 1
C=NC(=C=S)OCC -> C=C.C=NC(=O)C=S | 46 ± 1
C=NC(=C=S)OCC -> C#N.CCOC#CS | 48 ± 1
C=NC(=C=S)OCC -> C=NC#CS.CC=O | 48 ± 1
C=NC(=C=S)OCC -> C/N=C1\OC(C)C1=S | 56 ± 2
CC1C=CO1.O=C1COPO1 -> C[C@@H]1C[C@@H](OC2=COPO2)O1 | 36 ± 1
CC1C=CO1.O=C1COPO1 -> C[C@@H]1OC[C@H]1OC1=COPO1 | 47 ± 1
CC1C=CO1.O=C1COPO1 -> C[C@@H]1C[C@@H](P2OCC(=O)O2)O1 | 68 ± 1
C[C@@H]1[C@@H](C)N1CO -> C=O.C[C@H]1N[C@@H]1C | 42 ± 1
C[C@@H]1[C@@H](C)N1CO -> C=N[C@H](C)[C@@H](C)O | 61 ± 1
C[C@@H]1[C@@H](C)N1CO -> CCC(C)/N=C/O | 61 ± 2
C[C@@H]1[C@@H](C)N1CO -> C=CC(C)NCO | 68 ± 1
C[C@@H]1[C@@H](C)N1CO -> CCC(C)/N=C\O | 70 ± 2
C[C@@H]1[C@@H](C)N1CO -> C/C=N\CO.C=C | 86 ± 1
C=C(N)C(C)(CC)C(=C)O -> C=C([O-])C(C)(CC)C(C)=[NH2+] | 28 ± 1
C=C(N)C(C)(CC)C(=C)O -> C=C.C=C(N)/C(C)=C(/C)O | 58 ± 1
C=C(N)C(C)(CC)C(=C)O -> C=C(N)C(C)(CC)C(C)=O | 58 ± 1
C=C(N)C(C)(CC)C(=C)O -> C=C=N.CC/C(C)=C(/C)O | 60 ± 1
C=C(N)C(C)(CC)C(=C)O -> CC[C@@]1(C)C(=N)CC[C@H]1O | 79 ± 2
C=C(N)C(C)(CC)C(=C)O -> C#CC(C)(CC)C(=C)N.O | 81 ± 1
C=C(N)C(C)(CC)C(=C)O -> C=C(O)C(C)CC.C=C=N | 110 ± 1